Easiest reactions found, calculated (electronic energies, gas phase; reactants and products apart; machine-learned potential)

**C=C1C[Si]1(C)Cl.C=C1ON(O)C1=C**
→ C=C1N(O)O[C@]1(C)CC1=C[Si@]1(C)Cl: barrier 34.1 ± 0.9 kcal/mol, reaction energy -34.2 ± 0.9 kcal/mol  (addition)
**C=C=C=C[SiH3].NC/C(S)=C\Cl**
→ C=C=C(C[SiH3])C(Cl)C(=S)CN: barrier 20.6 ± 0.8 kcal/mol, reaction energy -30.5 ± 0.8 kcal/mol  (addition)
→ NCC(=S)C(Cl)CC=C=C[SiH3]: barrier 26.7 ± 0.8 kcal/mol, reaction energy -35.4 ± 0.8 kcal/mol  (addition)
**NN1NC1=C=O**
→ N=C=NN.[C-]#[O+]: barrier 5.5 ± 0.5 kcal/mol, reaction energy -58.1 ± 0.4 kcal/mol  (loss of carbon monoxide)
→ [NH-]C1=N[NH2+]C1=O: barrier 8.3 ± 0.4 kcal/mol, reaction energy -39.6 ± 0.4 kcal/mol  ([2,3] sigmatropic shift)
→ NC(=O)C1=NN1: barrier 35.0 ± 0.5 kcal/mol, reaction energy -49.8 ± 0.5 kcal/mol  ([1,3] shift of a group)
→ N=NNC#CO: barrier 48.2 ± 0.4 kcal/mol, reaction energy -9.1 ± 0.4 kcal/mol
**C/C(O)=N/C(O)(F)CS**
→ CC(=O)/N=C(/O)CS.F: barrier 14.7 ± 0.6 kcal/mol, reaction energy 6.6 ± 0.6 kcal/mol  (loss of hydrogen fluoride)
→ CC(=O)/N=C(/F)CS.O: barrier 26.4 ± 0.6 kcal/mol, reaction energy 13.9 ± 0.6 kcal/mol  (loss of water)
→ CC(=O)/N=C(\F)CS.O: barrier 26.5 ± 0.6 kcal/mol, reaction energy 15.0 ± 0.6 kcal/mol  (loss of water)
→ C/C(O)=N/C(=O)CS.F: barrier 33.7 ± 0.6 kcal/mol, reaction energy 0.4 ± 0.6 kcal/mol  (loss of hydrogen fluoride)
→ C[C@]1(O)N[C@](O)(F)CS1: barrier 33.9 ± 0.6 kcal/mol, reaction energy -3.5 ± 0.6 kcal/mol
→ CC1=NC(O)(F)CS1.O: barrier 51.4 ± 0.6 kcal/mol, reaction energy 0.3 ± 0.6 kcal/mol  (loss of water)